Easiest computed reactions found for CS(=O)(=O)CC#N, by partner (electronic energies, gas phase; relative to separate molecules; closed-shell steps only; ±0.7 kcal/mol)

hydroxyborane: CS(=O)(=O)C/C=N/BO, barrier 20.2 kcal/mol, ΔE -31.1 kcal/mol
performic acid: CS(=O)(=CC#N)OC(O)OO, barrier 40.4 kcal/mol, ΔE 36.6 kcal/mol
hydrogen fluoride: CS(=O)(=O)CC(=N)F, barrier 45.8 kcal/mol, ΔE -5.9 kcal/mol
methyl hydroperoxide: COOC(=N)CS(C)(=O)=O, barrier 45.9 kcal/mol, ΔE -13.3 kcal/mol
nitrone: CON(C)COS(=O)CC#N, barrier 46.4 kcal/mol, ΔE -1.2 kcal/mol
hydroxylamine: CS(=O)(=O)CC(=N)ON, barrier 50.1 kcal/mol, ΔE -15.9 kcal/mol